[1,3] shift of a group, calculated barrier and reaction energy (gas phase, electronic energies; closed-shell steps only)

(barrier, reaction energy; kcal/mol)
C/C=C(/OCC)C(Cl)=C(C)C>>CCC(C)C(=O)C(Cl)=C(C)C  74.0 ± 2.1  -18.1 ± 0.8
C/C=C(/Cl)C(O)(F)CC>>CC/C(O)=C(/Cl)C(C)F  56.8 ± 0.6  -0.5 ± 0.6
CC1=C(F)C2PN12>>CC1=N[C@H]2P[C@@]12F  21.7 ± 0.5  -1.1 ± 0.5
OC1(Cl)OCC=C1F>>OC1=C(F)C(Cl)CO1  29.4 ± 0.6  +4.7 ± 0.6
COC=C=C1OC1Cl>>CO/C=C1/C(=O)C1Cl  30.8 ± 2.1  -15.3 ± 0.6
CSB(S)O/C(C)=C(/C)Cl>>CSB(S)C(C)(Cl)C(C)=O  44.2 ± 0.7  +12.8 ± 0.7
O=C1C(Cl)OCN1CO>>OCOC1=NCOC1Cl  65.2 ± 0.6  +9.7 ± 0.6
C=C(NN)C(F)(F)[SiH3]>>NNC(C[SiH3])=C(F)F  46.4 ± 0.6  +2.0 ± 0.6
CO/C=C(\Br)C(C)(C)C>>CC(C)(C)C(C)(Br)C=O  78.5 ± 0.7  -20.5 ± 0.6
N=CN(C=S)CCl>>S=C/N=C/NCCl  76.0 ± 0.5  +3.3 ± 0.5